Computed reactions and their energies (gas phase, no zero-point energy; products apart; machine-learned potential, ±0.7 kcal/mol)

Reactions of C[C@@H](C=O)[C@]1(C)OCS1

| product | reaction energy (kcal/mol) | kind |
|---|---|---|
| C=S.CC(=O)C(C)C=O | 6.6 | retro-[2+2] cycloaddition |
| C=O.CC(=S)C(C)C=O | 10.3 | retro-[2+2] cycloaddition |
| C/C=C/O.C=C1OCS1 | 31.3 |  |
| C/C(=C/O)C1(C)OCS1 | 2.8 | [1,3] hydrogen shift |

Reactions of C/N=C(\N=C/C1CO1)NC

| product | reaction energy (kcal/mol) | kind |
|---|---|---|
| CNC(=N/C=C1\CO1)NC | 11.5 | [1,5] hydrogen shift |
| C/N=C(\[N-]/C=C1\CO1)[NH2+]C | 44.8 | [1,5] hydrogen shift |